Computed reactant, transition state and product (gas phase, no zero-point energy; from a machine-learned potential, ±2 kJ/mol)

CC/C([SiH3])=C(\F)OC → CCC(C)([SiH3])C(=O)F ([1,3] shift of a group)

Reactant (Å):
C -0.93 -1.67 1.72
C 0.46 -1.38 1.15
C 0.40 -0.48 -0.05
Si -0.22 -1.07 -1.70
C 0.82 0.78 0.01
F 1.27 1.36 1.14
O 0.90 1.60 -1.05
C 0.35 2.91 -0.84
H -0.87 -2.34 2.57
H -1.56 -2.15 0.96
H -1.42 -0.75 2.03
H 1.08 -0.93 1.92
H 0.93 -2.33 0.87
H -1.31 -0.21 -2.22
H 0.85 -1.13 -2.71
H -0.75 -2.44 -1.50
H 0.39 3.40 -1.81
H 0.94 3.46 -0.12
H -0.68 2.83 -0.51

Transition state (Å), 287 kJ/mol above it:
C -1.14 -0.99 1.72
C 0.32 -0.99 1.30
C 0.53 -0.16 0.04
Si -0.13 -0.86 -1.53
C 1.67 0.66 -0.05
F 2.73 0.33 0.69
O 1.81 1.67 -0.76
C -0.18 2.04 -1.07
H -1.28 -1.59 2.62
H -1.78 -1.41 0.94
H -1.49 0.02 1.93
H 0.94 -0.59 2.11
H 0.65 -2.02 1.13
H -1.58 -0.61 -1.69
H 0.56 -0.27 -2.69
H 0.05 -2.33 -1.50
H 0.23 2.58 -1.90
H -0.23 2.56 -0.13
H -1.03 1.41 -1.30

Product (Å), at -129 kJ/mol:
C -1.25 -0.86 1.38
C 0.21 -0.48 1.15
C 0.45 0.26 -0.19
Si -0.05 -0.85 -1.66
C 1.92 0.52 -0.32
F 2.64 -0.63 -0.27
O 2.49 1.55 -0.47
C -0.29 1.59 -0.27
H -1.35 -1.37 2.34
H -1.61 -1.54 0.61
H -1.90 0.01 1.40
H 0.54 0.18 1.96
H 0.83 -1.37 1.19
H -1.50 -0.70 -1.88
H 0.67 -0.38 -2.87
H 0.28 -2.26 -1.39
H -0.03 2.14 -1.17
H -0.04 2.21 0.59
H -1.37 1.42 -0.27

Changing bonds at start, saddle and product (Å; atoms numbered as listed): O7–C8 1.43, 2.06, 2.79; C3–C8 3.48, 2.57, 1.53